Calculated reactions (gas phase, no zero-point energy; relative to separate molecules; from a machine-learned potential, ±0.6 kcal/mol)

**C[Si]1(N)C=C1.N#CCP**
  C[Si@]1(N)C[C@H]1N=C=CP   barrier 41 kcal/mol  (addition)
  C=C=N[C@H]1[C@@H](P)[Si@]1(C)N   barrier 59 kcal/mol
  C[Si]1(NC(=N)CP)C=C1   barrier 59 kcal/mol  (addition)


**O=NC1(CO)CCCO1**
  C=O.O/N=C1\CCCO1   barrier 32 kcal/mol  (loss of formaldehyde)
  C=CCC(O)(CO)N=O   barrier 84 kcal/mol


**OC[C@H]1CC=C=C[C@H]1F**
  F[C@H]1[C@@H]2CC=C[C@H]1OC2   barrier 51 kcal/mol
  C=C1CC=C=CC1F.O   barrier 71 kcal/mol  (loss of water)
  C=O.FC1C=C=CCC1   barrier 94 kcal/mol  (loss of formaldehyde)


**C/C=C(/C=O)C(C)=O**
  C=C/C(C=O)=C(/C)O   barrier 31 kcal/mol  ([1,5] hydrogen shift)
  CC=C=C(C)O.[C-]#[O+]   barrier 53 kcal/mol  (loss of carbon monoxide)
  CC1=C(C=O)CCO1   barrier 62 kcal/mol
  C=C(O)/C(C=O)=C\C   barrier 69 kcal/mol  ([1,3] hydrogen shift)
  C.C=CC(=C=O)C=O   barrier 80 kcal/mol  (loss of methane)
  C/C=C\C(C)=O.[C-]#[O+]   barrier 88 kcal/mol  (loss of carbon monoxide)